Computed barriers and reaction energies (gas phase, electronic energies; reactants and products apart; closed-shell steps only)

CC(C)(C)O[CH2:1][CH2:2][Cl:3] → CC(C)(C)O[CH:1]=[CH2:2].[ClH:3] (loss of hydrogen chloride): broken C1-H4, C2-Cl3; formed Cl3-H4; barrier 61.0 ± 0.6 kcal/mol; energy change +15.5 ± 0.6 kcal/mol

CC(C)(C)O[CH2:1][CH2:2][Cl:3] → CC(C)(C)O[CH:1]([CH3:2])[Cl:3] (rearrangement): broken C1-H4, C2-Cl3; formed C1-Cl3, C2-H4; barrier 62.3 ± 0.6 kcal/mol; energy change -5.8 ± 0.6 kcal/mol

C[C:1](C)([CH3:2])[O:3]CCCl → C[C:1](C)=[CH2:2].ClCC[OH:3] (fragmentation): broken C1-O3, C2-H4; formed O3-H4; barrier 65.1 ± 0.6 kcal/mol; energy change +16.4 ± 0.6 kcal/mol

CC(C)(C)[O:1][CH2:2][CH2:3]Cl → CC(C)(C)[OH:1].Cl[CH:3]=[CH2:2] (fragmentation): broken O1-C2, C3-H4; formed O1-H4; barrier 70.4 ± 0.6 kcal/mol; energy change +15.4 ± 0.6 kcal/mol

C[C:1](C)(C)[O:2][CH2:3]CCl → C[CH:1](C)C.ClC[CH:3]=[O:2] (fragmentation): broken C1-O2, C3-H4; formed C1-H4; barrier 90.1 ± 2.1 kcal/mol; energy change +10.1 ± 0.6 kcal/mol

C[C:1](C)([CH3:2])[O:3]CCCl → C[CH:1](C)[CH2:2][O:3]CCCl (rearrangement): broken C1-O3, C2-H4; formed C1-H4, C2-O3; barrier 95.0 ± 0.6 kcal/mol; energy change +3.5 ± 0.6 kcal/mol

C[C:1](F)([CH3:2])[O:3]/C(CCl)=[CH:4]\N → C[C:1](F)=[CH2:2].N[CH2:4]C(CCl)=[O:3] (fragmentation): broken C1-O3, C2-H5; formed C4-H5; barrier 55.2 ± 0.7 kcal/mol; energy change +19.9 ± 0.7 kcal/mol

CCC(CO)(O[BH2:1])C(=N)[OH:2] → CCC1(CO)O[BH:1][O:2]C1=N.[H:3][H:4] (loss of hydrogen): broken B1-H3, O2-H4; formed B1-O2, H3-H4; barrier 33.1 ± 0.7 kcal/mol; energy change -25.2 ± 0.7 kcal/mol

BOC(CC)(CO)C(=[NH:1])[OH:2] → BOC(CC)(CO)C([NH2:1])=[O:2] ([1,3] hydrogen shift): broken O2-H3; formed N1-H3; barrier 34.3 ± 0.7 kcal/mol; energy change -17.6 ± 0.7 kcal/mol

BO[C:1](CC)(C(O)=[NH:4])[CH2:2][OH:3] → BO/[C:1](CC)=C(\O)[NH2:4].[CH2:2]=[O:3] (loss of formaldehyde): broken C1-C2, O3-H5; formed N4-H5; barrier 42.2 ± 0.7 kcal/mol; energy change +30.7 ± 0.7 kcal/mol

CCC(CO)(O[BH2:1])[C:2](=N)[OH:3] → CCC(CO)(O[BH:1][OH:3])[CH:2]=N (rearrangement): broken B1-H4, C2-O3; formed B1-O3, C2-H4; barrier 44.7 ± 0.7 kcal/mol; energy change -35.6 ± 0.7 kcal/mol

BO[C:1](CC)(C(O)=[NH:4])[CH2:2][OH:3] → BO/[C:1](CC)=C(/O)[NH2:4].[CH2:2]=[O:3] (loss of formaldehyde): broken C1-C2, O3-H5; formed N4-H5; barrier 45.2 ± 0.7 kcal/mol; energy change +31.1 ± 0.7 kcal/mol

BOC(CC)(CO)[C:1](=[NH:2])[OH:3] → BOC(CC)(CO)[C:1]#[N:2].[OH2:3] (loss of water): broken C1-O3, N2-H4; formed O3-H4; barrier 64.1 ± 0.7 kcal/mol; energy change +9.1 ± 0.7 kcal/mol

CC(N)[N:3]=C=[NH:4].C[C:1]1=CC=[CH:2]C1 → C[C@H](N)[N:3](C#[N:4])[C@@:1]1(C)C=C[CH2:2]C1 (addition): broken N4-H5; formed C1-N3, C2-H5; barrier 37.9 ± 0.9 kcal/mol; energy change -17.6 ± 0.8 kcal/mol

C[C:1]1=[CH:2]C=CC1.C[CH:3](N)N=[C:4]=N → C[C:1]1([C:4](=N)/N=[C:3](/C)N)CC=C[CH2:2]1 (addition): broken C3-H5; formed C1-C4, C2-H5; barrier 37.9 ± 0.8 kcal/mol; energy change -34.5 ± 0.8 kcal/mol

CC(N)N=C=[NH:3].CC1=C[CH:1]=[CH:2]C1 → CC1=C[C@@H:1]([N:3]=C=N[C@H](C)N)[CH2:2]C1 (addition): broken N3-H4; formed C1-N3, C2-H4; barrier 43.8 ± 0.9 kcal/mol; energy change -14.5 ± 0.8 kcal/mol

CP(S)C1CC[NH:3][N:2]1[CH3:1] → CP(S)C(CC[NH2:3])[N:2]=[CH2:1] (rearrangement): broken C1-H4, N2-N3; formed N3-H4; barrier 70.4 ± 0.6 kcal/mol; energy change -9.9 ± 0.6 kcal/mol

CN1[NH:1]CC[CH:2]1P(C)S → CN1[NH2+:1]CC[C-:2]1P(C)S (hydrogen shift): broken C2-H3; formed N1-H3; barrier 73.6 ± 0.7 kcal/mol; energy change +68.3 ± 0.7 kcal/mol

CN1NCC[CH:1]1[P:2](C)[SH:3] → CN1NCC/[C:1]1=[P:2]\C.[SH2:3] (loss of hydrogen sulfide): broken C1-H4, P2-S3; formed S3-H4; barrier 75.0 ± 0.6 kcal/mol; energy change +28.3 ± 0.6 kcal/mol

CN1NCCC1[P:1]([CH3:2])[SH:3] → CN1NCCC1[P:1]=[S:3].[CH4:2] (loss of methane): broken P1-C2, S3-H4; formed C2-H4; barrier 83.4 ± 0.6 kcal/mol; energy change +17.2 ± 0.6 kcal/mol

CN1C(P(C)S)[CH2:3][CH2:2][NH:1]1 → CN(C(P(C)S)[CH3:3])[N:1]=[CH2:2] (rearrangement): broken N1-H4, C2-C3; formed C3-H4; barrier 113.3 ± 0.6 kcal/mol; energy change +8.5 ± 0.6 kcal/mol

C/C(=C(\F)C#[CH:1])[CH2:2]O → C/C(C(F)=C=[CH2:1])=[CH:2]\O ([1,5] hydrogen shift): broken C2-H3; formed C1-H3; barrier 45.1 ± 0.6 kcal/mol; energy change -3.4 ± 0.6 kcal/mol

C/C(C[OH:3])=C(\F)[C:2]#[CH:1] → CC1=C(F)[C:2](=[CH2:1])[O:3]C1 (rearrangement): broken O3-H4; formed C1-H4, C2-O3; barrier 61.3 ± 0.6 kcal/mol; energy change -29.8 ± 0.6 kcal/mol

C/[C:2](C[OH:3])=C(\F)C#[CH:1] → C[C:2]1(C(F)=C=[CH2:1])C[O:3]1 (rearrangement): broken O3-H4; formed C1-H4, C2-O3; barrier 64.1 ± 0.6 kcal/mol; energy change +13.7 ± 0.6 kcal/mol

C/C(=C(\F)C#[CH:1])[CH2:2][OH:3] → CC(C(F)=C=[CH:1][OH:3])=[CH2:2] ([1,5] shift of a group): broken C2-O3; formed C1-O3; barrier 65.7 ± 0.6 kcal/mol; energy change -4.1 ± 0.6 kcal/mol

O=C(C[NH2:3])O[CH:1]=[CH2:2] → O=C1C[NH:3][CH:1]([CH3:2])O1 (rearrangement): broken N3-H4; formed C1-N3, C2-H4; barrier 59.0 ± 0.5 kcal/mol; energy change -17.2 ± 0.5 kcal/mol

NCC(=[O:1])[O:2][CH:3]=[CH2:4] → NCC([OH:1])=[O:2].[CH:3]#[CH:4] (loss of acetylene): broken O2-C3, C4-H5; formed O1-H5; barrier 61.3 ± 0.5 kcal/mol; energy change +29.2 ± 0.5 kcal/mol

N[CH2:1][C:2](=O)[O:3]C=[CH2:4] → C(=[O:3])[CH3:4].N[CH:1]=[C:2]=O (loss of acetaldehyde): broken C1-H5, C2-O3; formed C4-H5; barrier 67.4 ± 0.6 kcal/mol; energy change +32.1 ± 0.5 kcal/mol

C=C[O:3][C:2](=O)[CH2:1][NH2:4] → C=C[OH:3].[CH2:1]=[NH:4].[O+]#[C-:2] (fragmentation): broken C1-C2, C2-O3, N4-H5; formed O3-H5; barrier 68.2 ± 0.5 kcal/mol; energy change +36.2 ± 0.5 kcal/mol

C=COC([CH2:1]N)=[O:2] → C=CO/C(=[CH:1]\N)[OH:2] ([1,3] hydrogen shift): broken C1-H3; formed O2-H3; barrier 78.0 ± 0.5 kcal/mol; energy change +25.8 ± 0.5 kcal/mol

CC(C)(NS)[CH3:3].PCC[C:2]#[CH:1] → CC(C)(NS)[CH2:3][C:2](CCP)=[CH2:1] (addition): broken C3-H4; formed C1-H4, C2-C3; barrier 74.3 ± 2.2 kcal/mol; energy change -34.1 ± 0.8 kcal/mol